Isomers by computed energy, kJ/mol (electronic energies, gas phase; best shapes found; ±3 kJ/mol)

isomer,energy
FC(F)(F)Oc1cc[nH]n1,0
FC(F)(F)Oc1ccn[nH]1,12
N=C=CC(=N)OC(F)(F)F,77
FC(F)(F)OC1C=CN=N1,134